Lowest calculated barriers found (gas phase, electronic energies; reactants and products apart; from a machine-learned potential, ±2 kJ/mol)

reactant: COC(=O)CF.P
product: COC(O)(P)CF
barrier: 228 kJ/mol
reaction energy: 16 kJ/mol

reactant: COC(=O)CF.P
product: CO.O=C(P)CF
barrier: 262 kJ/mol
reaction energy: 56 kJ/mol

reactant: COC(=O)CF.P
product: COC(CF)OP
barrier: 276 kJ/mol
reaction energy: -12 kJ/mol

reactant: COC(=O)CF.P
product: COP.O=CCF
barrier: 303 kJ/mol
reaction energy: 44 kJ/mol